Computed reactions, easiest found (gas phase, electronic energies; products apart; closed-shell steps only; machine-learned potential)

From CC[C@@]1([C@@H](N)Cl)CN1
* CCC1(C=N)CN1.Cl, barrier 21.7 ± 0.6 kcal/mol; ΔE = 16.7 ± 0.6 kcal/mol  (loss of hydrogen chloride)
* [CH2-]/[NH+]=C(/CC)C(N)Cl, barrier 51.8 ± 0.6 kcal/mol; ΔE = 24.8 ± 0.6 kcal/mol  (ring opening)
* [CH2-]/[NH+]=C(\CC)C(N)Cl, barrier 52.9 ± 0.7 kcal/mol; ΔE = 19.4 ± 0.6 kcal/mol  (ring opening)
* CCC1([C-](N)Cl)C[NH2+]1, barrier 66.1 ± 0.6 kcal/mol; ΔE = 61.1 ± 0.6 kcal/mol  ([1,3] hydrogen shift)
* CC[C@@]1([C@@H](N)Cl)[CH-][NH2+]1, barrier 69.2 ± 0.6 kcal/mol; ΔE = 48.6 ± 0.6 kcal/mol  ([1,2] hydrogen shift)
* C/C=C(\CN)C(N)Cl, barrier 77.6 ± 0.6 kcal/mol; ΔE = -7.3 ± 0.6 kcal/mol
From C/C(=C\O)C(=C=O)CCl
* CC1=C(CCl)C(=O)C1O, barrier 24.1 ± 0.6 kcal/mol; ΔE = -1.0 ± 0.6 kcal/mol  (ring closure (ring of 4))
* C[C@@]12C(=O)[C@@]1(CCl)[C@H]2O, barrier 55.7 ± 0.6 kcal/mol; ΔE = 21.3 ± 0.6 kcal/mol
From O=Cc1ccc(CO)s1
* C=c1cc/c(=C\[O-])[s+]1O, barrier 69.6 ± 0.7 kcal/mol; ΔE = 49.0 ± 0.6 kcal/mol  ([1,3] shift of a group)
* O=CC1=CCC2(CO2)S1, barrier 75.0 ± 0.6 kcal/mol; ΔE = 31.0 ± 0.6 kcal/mol
* C=O.O=Cc1cccs1, barrier 83.1 ± 2.1 kcal/mol; ΔE = 19.3 ± 0.6 kcal/mol  (loss of formaldehyde)
* O=C[C@@H]1C=C[C@]2(CO2)S1, barrier 90.1 ± 0.6 kcal/mol; ΔE = 35.8 ± 0.6 kcal/mol
* O=CC(=S)C=C=CCO, barrier 108.4 ± 0.7 kcal/mol; ΔE = 47.9 ± 0.6 kcal/mol
* O=CC=C=CC(=S)CO, barrier 108.7 ± 0.7 kcal/mol; ΔE = 48.4 ± 0.6 kcal/mol
From O=C1CC=CN1
* [O-]C1=CCC=[NH+]1, barrier 53.0 ± 0.5 kcal/mol; ΔE = 34.7 ± 0.4 kcal/mol  ([1,2] hydrogen shift)
* OC1=NC=CC1, barrier 53.0 ± 0.4 kcal/mol; ΔE = 11.5 ± 0.4 kcal/mol  ([1,3] hydrogen shift)
* N=C/C=C\C=O, barrier 58.0 ± 0.4 kcal/mol; ΔE = 30.0 ± 0.4 kcal/mol
* Oc1ccc[nH]1, barrier 71.7 ± 0.4 kcal/mol; ΔE = 7.7 ± 0.4 kcal/mol  ([1,3] hydrogen shift)
* N/C=C\C=C=O, barrier 71.7 ± 0.4 kcal/mol; ΔE = 30.1 ± 0.4 kcal/mol
* O=C1CCC=N1, barrier 82.0 ± 0.5 kcal/mol; ΔE = 5.3 ± 0.4 kcal/mol
* O=C1C=CC=N1.[H][H], barrier 89.4 ± 0.4 kcal/mol; ΔE = 46.7 ± 0.5 kcal/mol  (loss of hydrogen)